[1,3] hydrogen shift, calculated (electronic energies, gas phase; closed-shell steps only; machine-learned potential, ±0.6 kcal/mol)

(barrier, reaction energy; kcal/mol)
- CC/C(N)=C(/[SiH3])CC → CCC(=N)C([SiH3])CC: 57.0, -1.2
- CCC(C)=C=C(C)N → CC/C(C)=C/C(C)=N: 53.0, -16.1
- [NH2+]=C(S)N(O)[BH2-]C(=S)Cl → [NH3+]C(=S)N(O)[BH2-]C(=S)Cl: 44.6, 22.0
- CC/C(=N/O)C(C)CC → CC[C@@H](C)[C@@H](CC)N=O: 84.8, 17.2
- CCC(CN)ON(C)C → CC[C-](C[NH3+])ON(C)C: 71.2, 64.9
- C/C=N\C(CCl)=N\OS → C/C=N\C(CCl)=[NH+]\O[S-]: 36.9, 27.2
- C=CC(F)(/C=N\O)CC → C=CC(F)(CC)CN=O: 76.8, 11.9
- N=C1CCNOC1Cl → NC1=CCNOC1Cl: 73.1, -1.2
- N/C=N/C(CN)=C(\O)N=O → N=CN/C(CN)=C(\O)N=O: 50.8, -2.0
- CC(=N)CC#CS → C=C(N)CC#CS: 69.4, 3.0
- C=C(O)C(C)(/C=C/N)CC → C=C(O)C(C)(CC)CC=N: 68.3, -1.1
- C/C=C\C(C)(F)/C=C/P → C/C=C\C(C)(F)CC=P: 59.7, -1.9
- CC(S)=C=C(O)C(S)CN → C/C(S)=C/C(=O)C(S)CN: 51.1, -31.0
- C=C(N)C(=N)CN → CC(=N)C(=N)CN: 68.1, -2.5
- CSC(C)NNCO → CS[C-](C)N[NH2+]CO: 67.1, 66.3